Calculated reactions, lowest barriers found (gas phase, electronic energies; reactants and products apart; closed-shell steps only; machine-learned potential)

reactant: CCO.CNC
product: CCN(C)C.O
barrier: 74.1 ± 0.4 kcal/mol
reaction energy: -8.6 ± 0.4 kcal/mol

reactant: CCO.CNC
product: CCOC.CN
barrier: 79.2 ± 0.5 kcal/mol
reaction energy: +2.7 ± 0.4 kcal/mol

reactant: CCO.CNC
product: CCCNC.O
barrier: 99.4 ± 2.0 kcal/mol
reaction energy: -12.8 ± 0.4 kcal/mol